[1,3] shift of a group, calculated barrier and reaction energy (gas phase, electronic energies; machine-learned potential)

(barrier, reaction energy; eV)
- CC(CCS)OC1(C)C=C1 → CC1=C[C@@H]1O[C@@H](C)CCS: 2.09 ± 0.03, -0.10 ± 0.03
- CC1=NN1SC#N → CC1(SC#N)N=N1: 1.25 ± 0.02, -0.85 ± 0.02
- CCC(C)(Cl)C#CCl → CCC(C)=C=C(Cl)Cl: 2.17 ± 0.02, -0.18 ± 0.02
- C=C1[C@@H](Br)C[C@@]1(C)CC → CCC1(C)CC=C1CBr: 2.08 ± 0.09, +0.11 ± 0.03
- C/N=C(/OC)OC(Cl)Br → CN(C)C(=O)OC(Cl)Br: 2.38 ± 0.03, -1.13 ± 0.03
- C=C1CC1=S → C=C1SC1=C: 1.30 ± 0.09, -0.52 ± 0.02
- C=C1NC1C(N)=O → N=C1CC1C(N)=O: 1.65 ± 0.09, -0.18 ± 0.02
- C=C1CC1=S → S=C=C1CC1: 1.64 ± 0.09, -0.36 ± 0.02
- CCC(C)=C=C(C)CCl → C=C(C)/C(Cl)=C(\C)CC: 2.08 ± 0.03, -0.47 ± 0.03
- CCC1NC1=C(C)C → CCC1C(=N)C1(C)C: 1.71 ± 0.09, -0.18 ± 0.02